Easiest reactions found, calculated (gas phase, no zero-point energy; products apart; closed-shell steps only; from a machine-learned potential)

{"reactant": "C#CC1(OC)CC1", "reactions_kcal_mol": [{"product": "C=C=C1CC1.C=O", "barrier": 54.0, "reaction_energy": 18.1, "error": 0.3, "type": "loss of formaldehyde"}, {"product": "C#C[C-](CC)[O+]=C", "barrier": 72.5, "reaction_energy": 30.3, "error": 2.0}, {"product": "COC=C=C1CC1", "barrier": 72.8, "reaction_energy": 7.5, "error": 0.3, "type": "[1,3] shift of a group"}, {"product": "C#CC1=CC1.CO", "barrier": 81.0, "reaction_energy": 39.6, "error": 0.3, "type": "loss of methanol"}, {"product": "C=C=C(C=C)OC", "barrier": 87.2, "reaction_energy": -11.9, "error": 0.3}, {"product": "C=C1[C@@H]2C[C@]12OC", "barrier": 90.1, "reaction_energy": 13.6, "error": 2.0}]}
{"reactant": "CC[C@@]1(F)CO[C@H]1C", "reactions_kcal_mol": [{"product": "C=CC(F)(CC)CO", "barrier": 64.4, "reaction_energy": -4.7, "error": 0.6}, {"product": "C=C(F)CC.CC=O", "barrier": 68.3, "reaction_energy": 5.9, "error": 2.1, "type": "retro-[2+2] cycloaddition"}]}
{"reactant": "CC1=C=CCCC1(F)OCN", "reactions_kcal_mol": [{"product": "C[C@@]12[C-]=CCC[C@]1(F)OC[NH2+]2", "barrier": 22.9, "reaction_energy": 15.7, "error": 0.8, "type": "ring closure (ring of 5)"}, {"product": "CC1=C(F)CCC=C1.NC=O", "barrier": 47.6, "reaction_energy": -45.5, "error": 0.8}, {"product": "C=C(F)OCN.C=CC#CC", "barrier": 57.3, "reaction_energy": 18.7, "error": 0.8, "type": "retro-[4+2] cycloaddition"}, {"product": "CC1=C=CCC=C1F.NCO", "barrier": 76.3, "reaction_energy": 36.6, "error": 0.8}]}
{"reactant": "C=CC(C)CCNC", "reactions_kcal_mol": [{"product": "C[C@@H]1CCN(C)[C@H]1C", "barrier": 49.7, "reaction_energy": -17.8, "error": 0.6}, {"product": "C=CC(C)C=C.CN", "barrier": 71.1, "reaction_energy": 18.6, "error": 0.6, "type": "loss of methylamine"}, {"product": "CNCC[C@@H]1C[C@H]1C", "barrier": 85.4, "reaction_energy": 4.9, "error": 2.1}, {"product": "CC1CCCNCC1", "barrier": 92.8, "reaction_energy": -17.7, "error": 0.6}]}
{"reactant": "CC(C#CS)CF", "reactions_kcal_mol": [{"product": "CC(C=C=S)CF", "barrier": 45.9, "reaction_energy": -12.7, "error": 0.5}, {"product": "C=C(C)C#CS.F", "barrier": 62.1, "reaction_energy": 9.0, "error": 0.5, "type": "loss of hydrogen fluoride"}, {"product": "CC(=C=[C-][SH2+])CF", "barrier": 84.6, "reaction_energy": 61.3, "error": 0.5, "type": "[1,4] hydrogen shift"}]}
{"reactant": "O[C@@]12CC[C@]1(CBr)COC2", "reactions_kcal_mol": [{"product": "O[C@]12CC[C@](Br)(COC1)C2", "barrier": 56.7, "reaction_energy": -18.4, "error": 0.7}, {"product": "O=C1CCC(CBr)COC1", "barrier": 76.3, "reaction_energy": -10.9, "error": 0.7}, {"product": "CCC1(CBr)COCC1=O", "barrier": 77.6, "reaction_energy": -11.3, "error": 0.8}, {"product": "COCC1(CBr)CCC1=O", "barrier": 91.1, "reaction_energy": 9.0, "error": 0.7}]}